Computed reactant, transition state and product (gas phase, electronic energies; machine-learned potential, ±0.6 kcal/mol)

C=C(Cl)CC(O)Br → Br.C=C(Cl)CC=O (loss of hydrogen bromide)

Start (Å)
C 0.81 -1.08 -1.65
C 0.87 -0.06 -0.79
Cl 2.40 0.46 -0.16
C -0.34 0.70 -0.31
C -0.84 0.19 1.02
O 0.08 0.49 2.01
Br -2.59 1.06 1.40
H -0.14 -1.39 -2.05
H 1.70 -1.61 -1.96
H -0.11 1.76 -0.23
H -1.13 0.57 -1.04
H -1.09 -0.86 0.99
H -0.21 0.10 2.83

Saddle point (Å), 30.2 kcal/mol above the start
C 0.74 -1.01 -1.95
C 0.96 -0.22 -0.91
Cl 2.48 -0.23 -0.08
C -0.04 0.72 -0.30
C -0.44 0.27 1.05
O -0.28 1.04 2.03
Br -2.94 -0.02 2.21
H -0.22 -0.99 -2.44
H 1.50 -1.66 -2.33
H 0.34 1.74 -0.25
H -0.95 0.71 -0.91
H -0.79 -0.74 1.21
H -0.93 0.70 2.73

Product (Å), +6.8 kcal/mol from the start
C 0.88 -1.01 -2.03
C 1.04 -0.27 -0.94
Cl 2.35 -0.57 0.15
C 0.14 0.85 -0.50
C -0.57 0.51 0.79
O -0.77 1.32 1.67
Br -2.58 -0.57 3.66
H 0.05 -0.81 -2.69
H 1.56 -1.81 -2.27
H 0.69 1.78 -0.36
H -0.63 1.00 -1.26
H -0.94 -0.52 0.88
H -1.80 0.42 2.97

Bond lengths, start to saddle to product (Å; atoms in order): C5-Br7 1.99, 2.77, 3.67; O6-H13 0.96, 1.01, 1.89; Br7-H13 2.94, 2.20, 1.43


C#CC(=O)C(C)NN → C=C=C([O-])C(C)N=[NH2+] ([1,5] hydrogen shift)

Start (Å)
C 2.13 -0.81 -1.37
C 1.05 -0.29 -1.32
C -0.26 0.36 -1.21
O -0.85 0.76 -2.19
C -0.80 0.52 0.21
C -0.18 1.77 0.82
N -0.53 -0.61 1.07
N -1.01 -1.82 0.48
H 3.09 -1.27 -1.44
H -1.88 0.63 0.11
H -0.57 1.92 1.82
H -0.41 2.64 0.21
H 0.90 1.67 0.88
H 0.47 -0.67 1.25
H -1.30 -2.43 1.22
H -0.28 -2.29 -0.05

Saddle point (Å), 41.8 kcal/mol above the start
C 1.75 -0.80 -0.54
C 1.15 -0.20 -1.52
C -0.16 0.40 -1.39
O -0.87 0.92 -2.20
C -0.69 0.43 0.18
C -0.18 1.74 0.76
N -0.34 -0.65 1.01
N -1.06 -1.77 0.67
H 2.70 -1.30 -0.46
H -1.76 0.43 0.00
H -0.65 1.93 1.73
H -0.42 2.57 0.09
H 0.90 1.70 0.90
H 1.06 -0.81 0.44
H -0.70 -2.58 1.15
H -1.15 -1.93 -0.33

Product (Å), +41.3 kcal/mol from the start
C 1.83 -0.77 -0.52
C 1.20 -0.20 -1.50
C -0.14 0.35 -1.38
O -0.87 0.82 -2.22
C -0.70 0.42 0.19
C -0.18 1.73 0.77
N -0.43 -0.66 1.04
N -1.13 -1.75 0.68
H 2.82 -1.20 -0.54
H -1.77 0.47 -0.04
H -0.68 1.94 1.71
H -0.37 2.55 0.08
H 0.89 1.66 0.95
H 1.25 -0.82 0.45
H -0.80 -2.59 1.13
H -1.36 -1.87 -0.30

Bond lengths, start to saddle to product (Å; atoms in order): N7-H14 1.01, 1.51, 1.79; C1-H14 3.10, 1.20, 1.13


CCNC1OCOSC1=O → CCN/C=C(\O)SOC=O

Start (Å)
C 2.76 0.38 0.27
C 1.54 -0.31 -0.30
N 0.41 -0.15 0.60
C -0.76 -0.87 0.24
O -1.28 -0.60 -1.08
C -1.86 0.65 -1.22
O -3.16 0.68 -0.65
S -3.15 0.47 1.00
C -1.82 -0.64 1.32
O -1.74 -1.11 2.43
H 2.58 1.45 0.39
H 3.62 0.26 -0.39
H 3.01 -0.03 1.25
H 1.72 -1.39 -0.39
H 1.33 0.06 -1.30
H 0.22 0.83 0.81
H -0.53 -1.93 0.22
H -1.25 1.43 -0.77
H -2.01 0.82 -2.28

Saddle point (Å), 55.3 kcal/mol above the start
C 2.94 -0.76 0.38
C 1.59 -1.06 -0.22
N 0.53 -0.44 0.57
C -0.74 -0.70 0.38
O -1.39 0.55 -1.45
C -2.11 1.52 -1.05
O -3.41 1.22 -0.59
S -3.39 -0.13 0.44
C -1.74 0.11 0.98
O -1.42 1.31 1.29
H 3.12 0.32 0.42
H 3.73 -1.21 -0.22
H 3.02 -1.15 1.40
H 1.40 -2.13 -0.25
H 1.53 -0.68 -1.24
H 0.72 0.46 1.00
H -1.01 -1.61 -0.13
H -1.59 1.92 0.07
H -2.15 2.46 -1.61

Product (Å), -5.9 kcal/mol from the start
C 3.06 -0.99 0.91
C 1.88 -0.82 -0.03
N 0.77 -0.18 0.65
C -0.51 -0.32 0.24
O -2.25 -0.03 -2.51
C -2.92 0.93 -2.26
O -3.42 1.27 -1.06
S -3.12 0.16 0.24
C -1.52 0.46 0.69
O -1.17 1.51 1.53
H 3.40 -0.02 1.27
H 3.89 -1.47 0.39
H 2.78 -1.60 1.76
H 1.53 -1.79 -0.38
H 2.18 -0.25 -0.91
H 0.97 0.63 1.22
H -0.73 -1.10 -0.47
H -1.98 1.92 1.84
H -3.22 1.70 -2.99

Changing bonds at start, saddle and product (Å; atoms numbered as listed): C4-O5 1.44, 2.30, 3.28; C6-H18 1.10, 1.29, 4.32; O10-H18 4.12, 1.38, 0.96